Computed barriers for different R in [R]CC(=O)OC(C)C (loss of propene) (gas phase, electronic energies; lowest routes found)

R = vinyl: C=CCC(=O)OC(C)C → C=CC.C=CCC(=O)O

barrier, kcal/mol
CC(C)OC(=O)CCl → C=CC.O=C(O)CCl: 49.9 ± 0.6
CC(C)OC(=O)CS → C=CC.O=C(O)CS: 50.2 ± 0.6
CC(C)OC(=O)CC(=O)O → C=CC.O=C(O)CC(=O)O: 50.4 ± 0.4
CC(=O)CC(=O)OC(C)C → C=CC.CC(=O)CC(=O)O: 50.9 ± 0.4
CC(C)OC(=O)CCC#N → C=CC.N#CCCC(=O)O: 51.0 ± 0.7
CC(C)OC(=O)CC=O → C=CC.O=CCC(=O)O: 51.1 ± 0.4
CC(C)OC(=O)COC(F)(F)F → C=CC.O=C(O)COC(F)(F)F: 51.2 ± 0.8
CC(C)OC(=O)Cc1ccncc1 → C=CC.O=C(O)Cc1ccncc1: 51.2 ± 0.9
CC(C)OC(=O)C[SiH3] → C=CC.O=C(O)C[SiH3]: 51.3 ± 0.6
CC(C)OC(=O)CO → C=CC.O=C(O)CO: 51.4 ± 0.3
C=CCC(=O)OC(C)C → C=CC.C=CCC(=O)O: 51.5 ± 0.4
CC#CCC(=O)OC(C)C → C=CC.CC#CCC(=O)O: 51.5 ± 0.4
CCC(=O)OC(C)C → C=CC.CCC(=O)O: 51.6 ± 0.3
CSCC(=O)OC(C)C → C=CC.CSCC(=O)O: 51.7 ± 0.6
CC(C)OC(=O)CCCl → C=CC.O=C(O)CCCl: 51.8 ± 0.6
CC(C)CC(=O)OC(C)C → C=CC.CC(C)CC(=O)O: 51.9 ± 0.4
CCCC(=O)OC(C)C → C=CC.CCCC(=O)O: 52.1 ± 0.4
CC(C)OC(=O)CN → C=CC.NCC(=O)O: 52.2 ± 0.6